Computed reactant, transition state and product (gas phase, electronic energies; ±2 kJ/mol)

C[C@]1(F)CN[C@]1(C)F → CC1=NCC1(C)F.F (loss of hydrogen fluoride)

Reactant (Å):
C -0.565 1.516 1.037
C -0.194 0.678 -0.148
F 0.719 1.379 -0.922
C -1.287 0.060 -1.035
N -0.502 -1.194 -1.048
C 0.303 -0.774 0.070
C 1.760 -1.116 0.045
F -0.228 -1.240 1.286
H 0.327 1.774 1.605
H -1.040 2.435 0.695
H -1.252 0.978 1.686
H -2.249 -0.003 -0.524
H -1.403 0.522 -2.012
H -0.991 -2.071 -0.938
H 2.219 -0.691 -0.842
H 2.254 -0.728 0.934
H 1.872 -2.199 0.022

Transition state (Å), 178 kJ/mol above it:
C 1.424 -1.052 0.117
C -0.078 -1.026 0.041
F -0.640 -2.045 0.772
C -0.676 -0.835 -1.377
N -1.145 0.475 -0.883
C -0.653 0.353 0.309
C -0.646 1.289 1.434
F 0.769 1.823 -0.909
H 1.794 -1.962 -0.352
H 1.804 -0.165 -0.390
H 1.734 -1.037 1.161
H -1.487 -1.507 -1.637
H 0.059 -0.730 -2.168
H -1.046 1.384 -1.352
H -1.346 0.939 2.194
H 0.353 1.309 1.861
H -0.904 2.285 1.092

Product (Å), at 7 kJ/mol:
C 1.491 -1.403 0.319
C 0.039 -1.093 0.086
F -0.736 -2.031 0.744
C -0.421 -0.795 -1.359
N -0.709 0.602 -0.914
C -0.408 0.335 0.309
C -0.464 1.215 1.496
F -1.429 2.935 -1.915
H 1.717 -2.404 -0.043
H 2.119 -0.686 -0.206
H 1.717 -1.357 1.384
H -1.325 -1.325 -1.647
H 0.332 -0.857 -2.141
H -1.182 2.076 -1.602
H -1.116 0.778 2.250
H 0.528 1.313 1.935
H -0.835 2.198 1.215

Bond lengths, start to saddle to product (Å; atoms in order): N5–H14 1.01, 1.03, 1.69; C6–F8 1.41, 2.38, 3.57; F8–H14 2.49, 1.92, 0.95


CC(=N)[C@@H](C)C[C@H](C)O → C[C@H]1C[C@H](C)[C@](C)(N)O1

Reactant (Å):
C 0.073 2.507 0.308
C -0.547 1.228 0.776
N -1.743 1.243 1.221
C 0.336 -0.012 0.725
C 0.728 -0.403 2.151
C -0.345 -1.183 0.016
C -0.464 -1.036 -1.500
C 0.864 -1.158 -2.215
O -0.998 0.228 -1.878
H -0.619 3.333 0.444
H 0.337 2.415 -0.746
H 0.992 2.704 0.863
H -2.026 0.308 1.519
H 1.243 0.250 0.179
H -0.152 -0.702 2.721
H 1.428 -1.238 2.142
H 1.197 0.430 2.674
H -1.342 -1.330 0.446
H 0.209 -2.101 0.225
H -1.125 -1.833 -1.862
H 1.541 -0.358 -1.914
H 0.713 -1.084 -3.291
H 1.332 -2.116 -1.992
H -1.810 0.386 -1.388

Transition state (Å), 179 kJ/mol above it:
C 0.176 2.351 0.042
C -0.428 1.031 0.395
N -1.721 1.052 0.826
C 0.491 -0.122 0.732
C 0.682 -0.273 2.236
C -0.134 -1.357 0.079
C -0.546 -0.943 -1.340
C 0.597 -1.056 -2.331
O -0.969 0.415 -1.281
H -0.586 3.002 -0.377
H 1.004 2.244 -0.652
H 0.540 2.808 0.965
H -1.925 0.198 1.340
H 1.461 0.075 0.270
H -0.272 -0.453 2.732
H 1.340 -1.115 2.451
H 1.123 0.622 2.673
H -1.006 -1.666 0.657
H 0.562 -2.197 0.067
H -1.382 -1.554 -1.685
H 1.449 -0.459 -2.005
H 0.283 -0.693 -3.307
H 0.921 -2.093 -2.429
H -1.839 0.665 -0.430

Product (Å), at -49 kJ/mol:
C 0.051 2.347 0.040
C -0.423 0.913 0.093
N -1.701 0.866 0.770
C 0.570 -0.059 0.739
C 0.616 -0.057 2.254
C 0.157 -1.388 0.108
C -0.368 -0.984 -1.281
C 0.553 -1.364 -2.418
O -0.483 0.445 -1.260
H -0.676 2.961 -0.491
H 1.000 2.407 -0.487
H 0.165 2.741 1.048
H -2.060 -0.080 0.798
H 1.552 0.219 0.346
H -0.344 -0.353 2.675
H 1.376 -0.751 2.613
H 0.855 0.933 2.640
H -0.625 -1.863 0.705
H 0.985 -2.092 0.039
H -1.359 -1.412 -1.456
H 1.560 -0.993 -2.224
H 0.201 -0.929 -3.351
H 0.594 -2.448 -2.531
H -2.372 1.420 0.252

Bond lengths, start to saddle to product (Å; atoms in order): O9–H24 0.96, 1.24, 2.61; C2–O9 2.87, 1.87, 1.43; N3–H24 2.75, 1.32, 1.01